Calculated reactions (gas phase, electronic energies; relative to separate molecules; closed-shell steps only; from a machine-learned potential)

From CNN(C)C(F)C=S

| product | barrier (kcal/mol) | kind |
|---|---|---|
| C/N=C(\F)C=S.CN | 52.6 ± 0.6 | loss of methylamine |
| CNN(C)/C(F)=C\S | 63.6 ± 0.6 | [1,3] hydrogen shift |
| C=N.CNC(F)C=S | 76.3 ± 0.6 |  |
| C=NC(F)C=S.CN | 77.2 ± 0.6 | loss of methylamine |

---

From CC1C=C(Cl)C1.O=CC(=S)CCl

| product | barrier (kcal/mol) | kind |
|---|---|---|
| C[C@@H]1C=C(Cl)[C@H]1[C@](S)(C=O)CCl | 15.1 ± 0.8 | addition |
| CC1=C[C@@](Cl)(S[C@@H](C=O)CCl)C1 | 18.2 ± 0.9 | addition |
| C[C@@H]1C[C@H](Cl)[C@H]1SC(=C=O)CCl | 32.8 ± 2.2 | addition |
| CC1=CC(Cl)(OCC(=S)CCl)C1 | 38.7 ± 0.8 | addition |
| C[C@@H]1C=C(Cl)[C@H]1OCC(=S)CCl | 40.9 ± 0.8 | addition |

---

From O=CC1(Cl)CNO1

| product | barrier (kcal/mol) | kind |
|---|---|---|
| O=[NH+]C/C(Cl)=C\[O-] | 35.1 ± 2.1 | ring opening |
| C=N.O=CC(=O)Cl | 38.0 ± 2.1 | retro-[2+2] cycloaddition |
| Cl.O=CC1=CNO1 | 46.3 ± 0.5 | loss of hydrogen chloride |
| C=[NH+]O/C(Cl)=C\[O-] | 55.2 ± 2.1 | ring opening |

---

From CN1CC(Cl)NCO1

| product | barrier (kcal/mol) | kind |
|---|---|---|
| CN1CC=NCO1.Cl | 23.3 ± 0.6 | loss of hydrogen chloride |
| CN1C=CNCO1.Cl | 39.9 ± 0.6 | loss of hydrogen chloride |
| C=NCC(Cl)NCO | 60.6 ± 0.6 |  |
| C/N=C/C(Cl)NCO | 67.5 ± 0.6 |  |
| C=NC(Cl)CN(C)O | 70.9 ± 0.6 |  |

---

From O=c1cc(CCO)cc[nH]1

| product | barrier (kcal/mol) | kind |
|---|---|---|
| OCCc1ccnc(O)c1 | 38.2 ± 0.7 | hydrogen shift |
| C=O.Cc1cc[nH]c(=O)c1 | 92.8 ± 0.7 | loss of formaldehyde |
| O=C1N=C[C@@H]2[C@@H](CCO)[C@H]12 | 113.3 ± 0.8 |  |

---

From COC(=O)c1cc[nH]c(=O)c1

| product | barrier (kcal/mol) | kind |
|---|---|---|
| COC(=O)c1ccnc(O)c1 | 37.7 ± 0.8 | hydrogen shift |
| COC(=O)C1=CC=NC(=O)C1 | 72.5 ± 0.8 | [1,5] hydrogen shift |
| O=C1OCC2C(=O)NCC=C12 | 100.6 ± 0.8 |  |

---

From N#Cc1cc[nH]c(=O)c1

| product | barrier (kcal/mol) | kind |
|---|---|---|
| N#Cc1ccnc(O)c1 | 37.7 ± 0.6 | hydrogen shift |
| N#CC1=CC=NC(=O)C1 | 73.3 ± 0.6 | [1,5] hydrogen shift |
| N#C[C@@H]1[C@H]2C=NC(=O)[C@@H]12 | 109.7 ± 0.6 |  |

---

From Cc1cc[nH]c(=O)c1

| product | barrier (kcal/mol) | kind |
|---|---|---|
| Cc1ccnc(O)c1 | 37.4 ± 0.6 | hydrogen shift |
| CC1=CC=NC(=O)C1 | 72.6 ± 0.6 | [1,5] hydrogen shift |
| C=C1C=C([O-])[NH+]=CC1 | 95.0 ± 0.6 | [1,3] hydrogen shift |
| C=C(C=C=O)/C=C\N | 108.6 ± 0.7 |  |
| C[C@@H]1[C@H]2C=NC(=O)[C@@H]12 | 113.9 ± 0.6 |  |
| C=C1C=CNC(O)=C1 | 114.2 ± 0.6 | [1,5] hydrogen shift |
| CC1C=CNC1=C=O | 121.0 ± 2.1 |  |

---

From CCc1cc[nH]c(=O)c1

| product | barrier (kcal/mol) | kind |
|---|---|---|
| CCc1ccnc(O)c1 | 37.3 ± 0.6 | hydrogen shift |
| CCC1=CC(=O)N[C]C1 | 71.8 ± 0.6 | [1,2] hydrogen shift |
| CCC1=CC=NC(=O)C1 | 72.0 ± 0.6 | [1,5] hydrogen shift |
| O=C1CC2(C=CN1)CC2 | 82.6 ± 2.1 |  |

---

From O=c1cc(B(O)O)cc[nH]1

| product | barrier (kcal/mol) | kind |
|---|---|---|
| OB(O)c1ccnc(O)c1 | 37.2 ± 0.7 | hydrogen shift |
| O=C1CC2(C=CN1)OB2O | 67.4 ± 0.7 |  |
| O=C1CC(B(O)O)=CC=N1 | 71.0 ± 0.7 | [1,5] hydrogen shift |
| O=C1C=C(B(O)O)C=[C-][NH2+]1 | 101.0 ± 0.7 | [1,2] hydrogen shift |

---

From O=c1cc([SiH3])cc[nH]1

| product | barrier (kcal/mol) | kind |
|---|---|---|
| Oc1cc([SiH3])ccn1 | 37.6 ± 0.6 | hydrogen shift |
| O=C1CC([SiH3])=CC=N1 | 71.8 ± 0.6 | [1,5] hydrogen shift |
| O=C1NCC=C2[SiH2]C12 | 96.9 ± 0.6 |  |

---

From O=c1cc(CO)cc[nH]1

| product | barrier (kcal/mol) | kind |
|---|---|---|
| OCc1ccnc(O)c1 | 37.7 ± 0.6 | hydrogen shift |
| O=C1CC(CO)=CC=N1 | 72.3 ± 0.6 | [1,5] hydrogen shift |
| C=O.O=c1cccc[nH]1 | 93.9 ± 2.1 | loss of formaldehyde |
| O=C1NCC=C2COC12 | 124.3 ± 0.7 |  |